Calculated reactions (electronic energies, gas phase; products apart; machine-learned potential, ±0.5 kcal/mol)

reactant: O=C1C[NH:2]C1O[BH2:1]
product: O=C1C[NH+:2]2C1O[BH2-:1]2
bonds: formed B1-N2
barrier: 10.5 kcal/mol
reaction energy: +5.8 kcal/mol

reactant: C1NC(O[BH2:1])[C:2]1=[O:3]
product: C1N[C@H]2O[BH:1][O:3][C@H:2]12
bonds: broken B1-H4; formed B1-O3, C2-H4
barrier: 47.1 kcal/mol
reaction energy: -4.1 kcal/mol

reactant: B[O:1][CH:2]1C(=O)C[NH:3]1
product: B[OH:1].O=C1C[N:3]=[CH:2]1
bonds: broken O1-C2, N3-H4; formed O1-H4
barrier: 51.9 kcal/mol
reaction energy: +12.6 kcal/mol

reactant: BOC1[NH:1]C[C:2]1=[O:3]
product: BO[C@@H]1[N:1]2C[C@@:2]12[OH:3]
bonds: broken N1-H4; formed N1-C2, O3-H4
barrier: 72.0 kcal/mol
reaction energy: +28.3 kcal/mol